Partners for COC[SiH2]Cl: lowest calculated barriers found (gas phase, no zero-point energy; reactants and products apart; closed-shell steps only)

barrier and reaction energy in eV
boron trifluoride → C[O+](C[SiH2]Cl)[B-](F)(F)F   0.10 ± 0.03   -0.64 ± 0.03
isoprene → COC[SiH](Cl)CC=C(C)C   1.35 ± 0.03   -1.44 ± 0.03
methanol → COC[SiH](Cl)OC.[H][H]   1.39 ± 0.02   -0.98 ± 0.02
1,3-butadiene → C/C=C\C[SiH](Cl)COC   1.43 ± 0.03   -1.39 ± 0.03
furan → COC[Si@@H](Cl)[C@H]1C=CCO1   1.49 ± 0.03   -0.32 ± 0.03
pyrrole → COC[Si@@H](Cl)[C@H]1C=CCN1   1.53 ± 0.03   -0.04 ± 0.03
methyl vinyl ether → COC[SiH2]CC(Cl)OC   1.60 ± 0.03   0.20 ± 0.03
pyridine → COC[Si@@H](Cl)[C@@H]1C=CCN=C1   1.83 ± 0.03   -0.03 ± 0.03
methanethiol → COC[SiH](Cl)SC.[H][H]   1.94 ± 0.02   -0.51 ± 0.02
phenol → COC[Si@@H](Cl)[C@H]1C=C[C@H](O)C=C1   1.94 ± 0.04   0.23 ± 0.04
phosphine → COC[SiH2]P.Cl   2.59 ± 0.02   0.80 ± 0.02
trimethylphosphine → COC[SiH2]CP(C)C.Cl   2.69 ± 0.03   1.02 ± 0.03
dimethylamine → C.CN[SiH](Cl)COC   3.22 ± 0.03   -1.51 ± 0.02